Isomers by computed energy, kJ/mol (electronic energies, gas phase; best shapes found)

C/N=C1/CCCC(C)N1  0
CNC1=CCCC(C)N1  31 ± 3
CN[C@]12CC[C@H]1[C@@H](C)N2  174 ± 3
C[N-]C1=CCCC(C)[NH2+]1  195 ± 3
C[NH2+]C1=CCCC(C)[N-]1  203 ± 3

---

C=C(C)/C=C/c1ccc(C)cc1  0
C=C/C=C\Cc1ccc(C)cc1  29 ± 2
C=CC/C=C/c1ccc(C)cc1  32 ± 2
Cc1ccc(/C=C/C2CC2)cc1  55 ± 2

---

C=C(C)C1=CCCC1  0
C=C/C=C(\C)C(=C)C  59 ± 1
C=C1[C@H]2CCC[C@@]12C  86 ± 1
C=C(C)C(=C)C1CC1  106 ± 1
CC1=C(C2CC2)CC1  133 ± 1

---

CS(=O)C1=CCCC1  0
C=C/C=C(\C)S(C)=O  49 ± 2
C=C(C1CC1)S(C)=O  95 ± 2
C=C=CCCOSC  136 ± 2
C=C(C1CC1)[S+]([CH2-])O  224 ± 2
C[S+]1OC[C-]1C1CC1  337 ± 2

---

CSN(C)C(C)(C)CC=N  0
CSN(C)C(C)(C)/C=C/N  6 ± 3
CS[NH+](C)C(C)(C)/[C-]=C/N  292 ± 3

---

CC(C)(C)C1CCC=C1Cl  0
C=C(C)/C(Cl)=C/C(C)(C)C  56 ± 3
CC(C)(C)/C(Cl)=C/C1CC1  84 ± 3
CC(C)(C)/C=C(\Cl)C1CC1  97 ± 3

---

CC1NP(C)C=C1C(=O)O  0
C=C/C(=C\P(C)N)C(=O)O  64 ± 3
C/C=N/P(C)/C=C/C(=O)O  70 ± 3
C[C@H]1N=P(C)=C[C@@H]1C(=O)O  159 ± 3
C[C@H]1N=P(C)=C[C@H]1C(=O)O  166 ± 3

---

CS(=O)C1C=CCC1  0
CS(=O)/C=C\C1CC1  109 ± 2
CS(=O)C1CC12CC2  157 ± 2
[CH2-][S+](O)/C=C\C1CC1  230 ± 2
C[S+](O)/[C-]=C\C1CC1  264 ± 2
C[S+](O)[CH-]C1C2CC12  295 ± 2

---

CS/C(=C\C(C)=O)C1CC1  0
CS/C(=C\CC=O)C1CC1  18 ± 3
CSC(/C=C/CO)=C1CC1  94 ± 3
CS/C(=C\C1CO1)C1CC1  108 ± 3

---

CC(C)=C(C)C(C)CC=O  0
C[C@H]1[C@@H]2C[C@@]1(C)C(C)(C)O2  40 ± 2
C=COC(C)(C)/C(C)=C\C  65 ± 2